Computed reactions, easiest found (gas phase, no zero-point energy; products apart; closed-shell steps only)

**CCOSC(=O)C(=O)NSC**
* C=S.CCOSC(=O)C(=N)O, reaction energy +28.7 ± 0.8 kcal/mol; activation energy 47.8 ± 0.8 kcal/mol
* CCOSC(=O)/C(O)=N\SC, reaction energy +12.2 ± 0.8 kcal/mol; activation energy 54.1 ± 0.8 kcal/mol
* CC=O.CSNC(=O)C(O)=S, reaction energy -2.4 ± 0.8 kcal/mol; activation energy 59.9 ± 0.8 kcal/mol
* C=S.CCOSC(=O)C(N)=O, reaction energy +14.8 ± 0.8 kcal/mol; activation energy 74.8 ± 0.8 kcal/mol

**CCCCC1(C)CCP1**
* C=C.CCCCC(C)=P, reaction energy +29.2 ± 0.6 kcal/mol; activation energy 66.7 ± 2.1 kcal/mol
* CC1=PCC1.CCCC, reaction energy +19.6 ± 0.6 kcal/mol; activation energy 87.1 ± 0.6 kcal/mol
* CCC/C=C(/C)PCC, reaction energy +1.4 ± 0.6 kcal/mol; activation energy 99.9 ± 0.6 kcal/mol
* CCCC/C(C)=P\CC, reaction energy +1.2 ± 0.6 kcal/mol; activation energy 108.7 ± 2.2 kcal/mol